Partners for CC(=O)OCC(=O)Cl: lowest calculated barriers found (gas phase, electronic energies; reactants and products apart; closed-shell steps only; ±0.8 kcal/mol)

| partner | products | barrier (kcal/mol) | reaction energy (kcal/mol) |
|---|---|---|---|
| furan | C[C@@]1(OCC(=O)Cl)O[C@H]2C=C[C@@H]1O2 | 37.5 | 19.0 |
| hydrogen cyanide | CC(=O)O/C=C(\Cl)OC=N | 44.5 | 13.7 |
| formonitrile oxide | CC(=O)OCC(=O)O/N=C\Cl | 28.0 | -30.3 |
| imidazole | CC(=O)OC[C@@]1(Cl)O[C@H]2C=N[C@@H]1N2 | 30.5 | 18.3 |
| cyclopentadiene | CC(=O)OCC(=O)[C@@H]1C=CC[C@@H]1Cl | 37.7 | -14.2 |
| ammonia | CC(=O)OCC(N)(O)Cl | 34.9 | -5.1 |
| methanethiol | CSC(=O)COC(C)=O.Cl | 22.5 | -8.0 |
| formic acid | CC(=O)OCC(O)(Cl)OC=O | 16.5 | -1.4 |
| 2-methoxybutadiene | COC1=CCOC(Cl)(COC(C)=O)C1 | 24.2 | -19.1 |
| pyridine | CC(=O)OC[C@@]1(Cl)O[C@@H]2C=C[C@H]1C=N2 | 40.1 | 20.0 |
| boron trifluoride | CC(=O)OB(F)F.O=C(Cl)CF | 61.3 | 16.6 |
| ozone | CC(=O)OCC(=O)OOOCl | 32.5 | -9.4 |
| dimethylamine | CC(=O)N(C)C.O=C(Cl)CO | 28.6 | -3.3 |